Calculated relative energies of isomers, kcal/mol (electronic energies, gas phase; best shapes found; from a machine-learned potential)

CC(=C=S)/C=N\CO < CSC=C=C/N=C/O < CSC#C/C=N\CO < CS[C]/C=C/N=C/O < C=N/C=C(\O)[C]SC
0.0, 1.4 ± 0.6, 13.6 ± 0.6, 23.9 ± 0.6, 32.5 ± 0.6

---

CC1=CC(Cl)CC1=O < CC1=CC(Cl)C=C1O < CC1=C(O)CC(Cl)=C1 < CC(=C=O)/C=C(\C)Cl < C/C=C/C(Cl)C=C=O
0.0, 14.6 ± 0.6, 15.1 ± 0.6, 26.7 ± 0.6, 30.3 ± 0.6

---

CN(CC=O)C(=N)S < CN(C(=N)S)C1CO1 < C=CON/C(S)=N/C
0.0, 19.6 ± 0.6, 48.3 ± 0.6

---

C=C=C(Br)C(P)(C=O)NS < C=C=C(Br)[C@@]1(P)NS[C@@H]1O < C=C=C(Br)C(P)(C=[OH+])N[S-]
0.0, 6.8 ± 0.7, 42.2 ± 2.1

---

[C-]#[N+]CCF < C=N/C=C/F < FC1C=NC1 < FCC1C=N1 < F[C@@H]1[C@H]2CN12 < FN1C=CC1
0.0, 2.9 ± 0.4, 8.7 ± 0.4, 21.0 ± 0.4, 24.6 ± 0.4, 55.1 ± 0.4

---

CC/C=C(\C)C[SiH2]F < C=C(CCC)C[SiH2]F < C=C(C[SiH3])C(F)CC < CC[C@@]1(F)C[C@H]1C[SiH3]
0.0, 0.9 ± 0.6, 51.2 ± 0.6, 59.6 ± 0.6